Easiest reactions found, calculated (electronic energies, gas phase; reactants and products apart; closed-shell steps only)

C=CN(S)CC.O=C/C(S)=N/O
→ CCN(S)C(C)S/C(C=O)=N\O: Ea = 0.66 ± 0.04 eV, energy change -0.73 ± 0.04 eV  (addition)
→ CCN(S)CCN(O)C(=S)C=O: Ea = 1.69 ± 0.04 eV, energy change -0.70 ± 0.04 eV  (addition)

* * *

OC(F)(S)CC#C/N=N/CF
→ F.OC(=S)CC#C/N=N/CF: Ea = 1.69 ± 0.03 eV, energy change +0.24 ± 0.03 eV  (loss of hydrogen fluoride)
→ F.O=C(S)CC#C/N=N/CF: Ea = 1.78 ± 0.03 eV, energy change +0.15 ± 0.03 eV  (loss of hydrogen fluoride)
→ FC/N=N/C#CCC(F)=S.O: Ea = 1.88 ± 0.03 eV, energy change +0.70 ± 0.03 eV  (loss of water)
→ O=C(F)CC#C/N=N/CF.S: Ea = 1.98 ± 0.03 eV, energy change +0.14 ± 0.03 eV  (loss of hydrogen sulfide)
→ C=C=C/N=N/CF.OC(F)=S: Ea = 2.13 ± 0.03 eV, energy change +0.22 ± 0.03 eV

* * *

C/C=C\N=O.CC(=O)ONS
→ CC(=O)ON(S)C(C)CN=O: Ea = 1.91 ± 0.03 eV, energy change -0.60 ± 0.03 eV  (addition)

* * *

C[C@@H](P)CO[C@H]1CO1
→ CC(P)COCC=O: Ea = 2.31 ± 0.03 eV, energy change -0.67 ± 0.02 eV
→ CC(=O)OCC(C)P: Ea = 2.67 ± 0.09 eV, energy change -1.97 ± 0.02 eV
→ OC[C@H]1C[C@@H](P)CO1: Ea = 2.95 ± 0.02 eV, energy change -1.13 ± 0.02 eV

* * *

C#CC(N)(O)C#CC(C)=O
→ C#CC(=O)C#CC(C)=O.N: Ea = 1.71 ± 0.03 eV, energy change +0.33 ± 0.03 eV  (loss of ammonia)
→ C#CC(=N)C#CC(C)=O.O: Ea = 2.35 ± 0.03 eV, energy change +0.31 ± 0.03 eV  (loss of water)
→ C#C.CC(=O)C#CC(N)=O: Ea = 2.39 ± 0.03 eV, energy change -0.19 ± 0.03 eV  (loss of acetylene)
→ CC1=C=C2C(=CO1)C2(N)O: Ea = 2.66 ± 0.03 eV, energy change +1.89 ± 0.03 eV
→ C#CC1(O)NC1=C=C(C)O: Ea = 2.74 ± 0.03 eV, energy change +1.22 ± 0.03 eV
→ C=C1OC1(N)C#CC(C)=O: Ea = 3.21 ± 0.03 eV, energy change -0.13 ± 0.03 eV

* * *

OC(=S)CCCCl
→ O=C(S)CCCCl: Ea = 1.27 ± 0.02 eV, energy change -0.11 ± 0.02 eV  ([1,3] hydrogen shift)
→ C=CCC(O)=S.Cl: Ea = 2.78 ± 0.02 eV, energy change +0.84 ± 0.02 eV  (loss of hydrogen chloride)
→ C=C(O)S.C=CCl: Ea = 2.90 ± 0.02 eV, energy change +1.81 ± 0.02 eV
→ OC1(Cl)CCCS1: Ea = 3.00 ± 0.02 eV, energy change -0.11 ± 0.02 eV
→ CCCCl.O=C=S: Ea = 3.43 ± 0.02 eV, energy change -0.41 ± 0.02 eV
→ O.S=C=CCCCl: Ea = 3.70 ± 0.02 eV, energy change +1.34 ± 0.02 eV  (loss of water)